Isomers, calculated energies in kJ/mol (gas phase, no zero-point energy; best shapes found; machine-learned potential)

isomer,energy
C/[O+]=C1\CCC1C(C)=O,0
COC1=CCC1C(C)=[OH+],26 ± 2
CO[C@]12C[C@H]1[C@H]2C(C)=[OH+],139 ± 2

---

isomer,energy
O=C=NCC(O)N=O,0
O=NC1=NCC(O)O1,52 ± 9
O=CC/N=C(\O)N=O,85 ± 9
O=NC(=O)N1CC1O,129 ± 2

---

isomer,energy
C/N=C(\Cl)CCC(C)=O,0
C=C1CCC(Cl)(NC)O1,29 ± 3
CN1C(Cl)=CCC1(C)O,31 ± 3
C=N[C@]1(Cl)CC[C@@H](C)O1,34 ± 3
CN/C(Cl)=C/CC(C)=O,46 ± 3
C/N=C(\Cl)C/C=C(/C)O,48 ± 3
C/N=C(\Cl)C/C=C(\C)O,54 ± 3
C=C(O)CC/C(Cl)=N/C,59 ± 3
C/[NH+]=C(\Cl)C/C=C(/C)[O-],172 ± 3

---

isomer,energy
C/N=C(\CCC(=O)O)OC(C)=O,0
C/N=C(\CC=C(O)O)OC(C)=O,109 ± 4
C/N=C1\CC=C(O)OC(C)(O)O1,134 ± 4